Computed reactant, transition state and product (gas phase, no zero-point energy; machine-learned potential, ±0.6 kcal/mol)

CCC1=C2[C@H](Cl)O[C@H]2C1 → CCC1=C(C=O)C(Cl)C1

18
reactant, positions in Å
C 0.918 0.745 2.083
C 1.477 0.080 0.826
C 0.535 0.155 -0.319
C -0.073 -0.778 -1.100
C -1.135 -1.784 -0.767
Cl -1.392 -3.094 -1.960
O -2.105 -0.739 -0.922
C -1.132 0.149 -1.598
C -0.436 1.258 -0.768
H 1.640 0.695 2.896
H 0.003 0.254 2.411
H 0.690 1.794 1.900
H 2.416 0.566 0.551
H 1.714 -0.968 1.020
H -1.159 -2.249 0.212
H -1.412 0.318 -2.632
H -0.068 2.122 -1.322
H -1.053 1.590 0.067

18
transition state, 23 kcal/mol above the reactant
C 0.968 0.780 2.119
C 1.439 0.104 0.827
C 0.414 0.184 -0.234
C -0.441 -0.704 -0.858
C -1.305 -1.898 -0.672
Cl -1.079 -3.005 -2.180
O -2.475 -1.268 -0.628
C -1.074 0.298 -1.594
C -0.253 1.393 -0.926
H 1.740 0.716 2.883
H 0.068 0.299 2.499
H 0.745 1.832 1.951
H 2.349 0.597 0.475
H 1.687 -0.941 1.012
H -1.082 -2.578 0.148
H -1.760 0.267 -2.426
H 0.349 2.041 -1.564
H -0.860 2.001 -0.253

18
product, -51 kcal/mol relative to the reactant
C 0.937 1.245 1.901
C 1.071 -0.073 1.140
C 0.227 -0.090 -0.082
C -0.799 -0.846 -0.530
C -1.509 -2.001 0.006
Cl -0.779 -0.835 -3.316
O -2.524 -2.446 -0.485
C -1.018 -0.008 -1.760
C 0.195 0.842 -1.279
H 1.562 1.240 2.791
H -0.095 1.410 2.210
H 1.242 2.086 1.279
H 2.113 -0.212 0.840
H 0.806 -0.913 1.783
H -1.068 -2.458 0.909
H -1.967 0.516 -1.819
H 1.059 0.769 -1.938
H -0.025 1.888 -1.071

Bond lengths, start to saddle to product (Å; atoms in order): C5–Cl6 1.79, 1.88, 3.60; O7–C8 1.48, 2.31, 3.14; Cl6–C8 3.27, 3.35, 1.78